[1,3] hydrogen shift, calculated reaction energy (electronic energies, gas phase; closed-shell steps only; from a machine-learned potential)

reaction energy in kcal/mol
- C[C@@H]1C(O)=C2C[C@@H]1C(=C=O)P2 → C[C@@H]1C(=O)[C@H]2C[C@@H]1C(=C=O)P2: -48 ± 1
- C=NC(C)(C)NC(=C)C → C=NC(C)(C)N=C(C)C: -1 ± 1
- C=C1C[C@@H]2O[C@@H]2N1 → CC1=N[C@H]2O[C@H]2C1: -4 ± 1
- C/C=N/OC(F)C(C)=O → C=C(O)C(F)O/N=C/C: 10 ± 1
- CC(=S)C1C=NNC1 → C=C(S)C1C=NNC1: 4 ± 1
- CC1COC(NS)=C(P)C1 → C[C@@H]1CO/C(=N\S)[C@H](P)C1: -4 ± 1
- NC(S)=C=C(O)CF → NC(=S)/C=C(/O)CF: -36 ± 1
- CCO/C=C/CNC → CCO/C=[C-]/C[NH2+]C: 69 ± 1
- CN/C(=N/F)C(C)=O → C/N=C(/NF)C(C)=O: 12 ± 1
- CC(C)(CO)CC(=O)CO → CC(C)(/C=C(\O)CO)CO: 12 ± 1
- CN/C(=N/F)C(C)=O → C=C(O)/C(=N\F)NC: 10 ± 1
- C#C/C(N)=C(\NS)N(N)S → C#C/C(N)=C(\NS)N([NH3+])[S-]: 18 ± 1
- OC=C=C(O)NP → O=C(/C=C/O)NP: -39 ± 1
- CC(O)C1=C=CN=C1 → C/C(O)=C1\C=CN=C1: -80 ± 2
- COC1(C)CCC(=O)C1 → COC1(C)CC=C(O)C1: 13 ± 1